Loss of formaldehyde, calculated (electronic energies, gas phase; products apart; closed-shell steps only; machine-learned potential, ±2 kJ/mol)

(reaction energy, barrier; kJ/mol)
- CNC#CN(C=N)OC → C=O.CNC=C=NC=N: -127, 94
- CC(C#N)(C=O)CO → C=O.CC(=C=N)C=O: +158, 201
- COn1nccn1 → C1=NN=NC1.C=O: +14, 245
- CCSB(C)OC → C=O.CBSCC: +226, 287
- CC1(C=O)CC[SiH2]B1O → C=C1CC[SiH2]B1O.C=O: +132, 299
- C=C(CO)/N=C/CCCl → C=C/N=C/CCCl.C=O: +82, 437